Computed barriers for different R in [R]CC(=S)OC (loss of methanol) (gas phase, electronic energies; products apart; closed-shell steps only; lowest routes found; machine-learned potential)

R = oxiranyl: COC(=S)CC1CO1 → CO.S=C=CC1CO1

| R | barrier (kcal/mol) | reaction energy (kcal/mol) |
|---|---|---|
| formyl | 70.3 ± 0.5 | 29.4 ± 0.5 |
| silyl | 73.4 ± 0.4 | 31.1 ± 0.4 |
| cyano | 74.0 ± 0.5 | 33.8 ± 0.5 |
| ethynyl | 75.8 ± 0.5 | 32.7 ± 0.5 |
| acetamido | 76.8 ± 0.6 | 39.6 ± 0.6 |
| difluoromethyl | 76.8 ± 0.6 | 37.3 ± 0.6 |
| methylthio | 77.1 ± 0.5 | 36.1 ± 0.5 |
| ethyl | 77.2 ± 0.5 | 35.7 ± 0.5 |
| bromo | 77.6 ± 0.4 | 38.6 ± 0.4 |
| cyanomethyl | 77.7 ± 0.6 | 37.9 ± 0.6 |
| 2-thienyl | 77.8 ± 0.7 | 32.5 ± 0.7 |
| methoxymethyl | 78.1 ± 0.6 | 35.8 ± 0.6 |
| dimethylphosphino | 78.2 ± 0.6 | 31.7 ± 0.6 |
| phenoxy | 79.0 ± 0.8 | 41.4 ± 0.8 |
| 2-furyl | 79.1 ± 0.7 | 32.2 ± 0.7 |
| 4-pyridyl | 79.6 ± 0.8 | 32.0 ± 0.8 |
| oxiranyl | 79.7 ± 0.6 | 35.4 ± 0.6 |
| chloromethyl | 80.9 ± 0.5 | 36.6 ± 0.5 |
| allyl | 81.2 ± 0.6 | 36.2 ± 0.6 |
| 4-aminophenyl | 81.9 ± 0.8 | 32.4 ± 0.8 |
| amino | 85.3 ± 0.4 | 37.6 ± 0.4 |